Computed reactions, easiest found (electronic energies, gas phase; products apart)

C#C[C@]1(C)C[C@H](C)CO1
* C=C=C(C)CC(C)C=O, barrier 217 ± 2 kJ/mol   reaction energy -10 ± 2 kJ/mol
* C#CC(=C)CC(C)CO, barrier 281 ± 2 kJ/mol   reaction energy +37 ± 2 kJ/mol
* C#C.CC1=CC(C)CO1, barrier 317 ± 2 kJ/mol   reaction energy +91 ± 2 kJ/mol  (loss of acetylene)
* C#C[C@H](C)C[C@H](C)C=O, barrier 331 ± 8 kJ/mol   reaction energy -3 ± 2 kJ/mol
* C#C/C(C)=C/C(C)CO, barrier 347 ± 2 kJ/mol   reaction energy +37 ± 2 kJ/mol
* C#CC(C)(O)CC(=C)C, barrier 357 ± 2 kJ/mol   reaction energy +38 ± 2 kJ/mol